Calculated reaction path (gas phase, electronic energies; machine-learned potential, ±0.03 eV)

C=C1CC=CSC1(N)O → C=C(C/C=C\S)C(N)=O

18
reactant, positions in Å
C 2.18 0.07 -0.07
C 0.86 -0.11 -0.08
C 0.19 -1.22 0.68
C -0.98 -0.76 1.51
C -1.54 0.45 1.44
S -1.09 1.74 0.36
C -0.05 0.78 -0.87
N -0.83 0.01 -1.80
O 0.59 1.75 -1.64
H 2.82 -0.57 0.52
H 2.66 0.83 -0.67
H 0.92 -1.70 1.33
H -0.14 -1.99 -0.02
H -1.40 -1.47 2.20
H -2.37 0.71 2.09
H -1.40 -0.66 -1.30
H -1.44 0.63 -2.31
H 1.04 2.35 -1.03

18
transition state, 1.09 eV above the reactant
C 1.86 0.12 0.28
C 0.64 -0.19 -0.17
C -0.31 -1.12 0.56
C -0.74 -0.49 1.86
C -1.22 0.76 1.91
S -1.52 1.78 0.53
C 0.23 0.43 -1.43
N -0.16 -0.31 -2.44
O 0.37 1.70 -1.63
H 2.23 -0.31 1.20
H 2.49 0.82 -0.25
H 0.17 -2.08 0.74
H -1.19 -1.29 -0.07
H -0.63 -1.07 2.77
H -1.50 1.17 2.88
H -0.21 -1.31 -2.36
H -0.51 0.14 -3.28
H 0.03 2.08 -0.74

18
product, -0.30 eV relative to the reactant
C 1.49 0.99 0.06
C 0.63 0.14 -0.50
C -0.35 -0.72 0.28
C -0.25 -0.60 1.77
C -0.82 0.36 2.51
S -1.75 1.72 1.92
C 0.65 0.03 -2.00
N -0.26 -0.81 -2.55
O 1.44 0.66 -2.69
H 1.53 1.13 1.13
H 2.15 1.56 -0.57
H -0.20 -1.76 0.00
H -1.37 -0.45 -0.02
H 0.33 -1.35 2.30
H -0.73 0.34 3.58
H -0.95 -1.29 -2.01
H -0.29 -0.87 -3.55
H -1.24 1.76 0.69

Changing bonds at start, saddle and product (Å; atoms numbered as listed): S6–C7 1.88, 2.96, 4.90; O9–H18 0.96, 1.03, 4.44; S6–H18 2.62, 2.02, 1.34


CCN(C)C(C)OCN → CC=O.CCN(C)CN (loss of acetaldehyde)

25
reactant, positions in Å
C 0.97 -2.77 -0.66
C 1.22 -1.28 -0.71
N 0.22 -0.53 0.04
C 0.27 -0.80 1.47
C 0.25 0.90 -0.26
C 1.38 1.69 0.37
O -0.95 1.51 0.16
C -2.09 1.08 -0.59
N -3.27 1.73 -0.13
H 1.14 -3.17 0.34
H -0.05 -3.00 -0.95
H 1.65 -3.29 -1.34
H 1.16 -0.94 -1.75
H 2.24 -1.06 -0.36
H -0.08 -1.81 1.66
H -0.38 -0.11 1.98
H 1.29 -0.70 1.88
H 0.33 0.97 -1.36
H 2.34 1.22 0.17
H 1.24 1.74 1.45
H 1.38 2.70 -0.02
H -2.21 0.00 -0.50
H -1.93 1.33 -1.64
H -3.16 2.74 -0.17
H -3.47 1.48 0.82

25
transition state, 2.49 eV above the reactant
C 0.70 -2.51 -0.62
C 1.15 -1.05 -0.66
N 0.18 -0.15 -0.04
C 0.12 -0.30 1.40
C 0.32 1.29 -0.46
C 1.58 1.94 0.11
O -0.80 1.93 -0.12
C -2.16 0.17 -0.56
N -2.98 0.62 0.38
H 0.63 -2.88 0.41
H -0.27 -2.63 -1.10
H 1.42 -3.14 -1.14
H 1.26 -0.74 -1.70
H 2.13 -0.96 -0.18
H -0.37 -1.24 1.67
H -0.46 0.53 1.80
H 1.12 -0.30 1.86
H 0.46 1.20 -1.56
H 2.48 1.37 -0.12
H 1.48 2.04 1.19
H 1.68 2.94 -0.31
H -2.02 -0.90 -0.59
H -2.01 0.75 -1.44
H -2.95 1.61 0.54
H -3.19 0.04 1.17

25
product, 0.31 eV relative to the reactant
C 0.77 -2.62 -0.66
C 0.83 -1.10 -0.76
N -0.21 -0.35 -0.05
C -0.16 -0.54 1.38
C 0.15 2.54 -0.22
C 1.50 2.51 0.43
O -0.86 2.91 0.34
C -1.55 -0.62 -0.60
N -2.58 0.29 -0.17
H 0.82 -2.96 0.38
H -0.15 -3.02 -1.09
H 1.61 -3.06 -1.19
H 0.78 -0.80 -1.81
H 1.79 -0.75 -0.37
H -0.47 -1.54 1.71
H -0.81 0.19 1.87
H 0.85 -0.36 1.74
H 0.12 2.23 -1.27
H 1.96 1.54 0.26
H 1.42 2.71 1.49
H 2.13 3.26 -0.04
H -1.88 -1.63 -0.35
H -1.45 -0.56 -1.68
H -2.25 1.25 -0.21
H -2.86 0.10 0.78

Bond lengths, start to saddle to product (Å; atoms in order): N3–C5 1.46, 1.51, 2.92; O7–C8 1.43, 2.27, 3.72; N3–C8 2.89, 2.42, 1.46


C=N[C@H]1ON[C@@]1(C)N → CC1(N)C=NC[NH+]1[O-] ([2,3] sigmatropic shift)

17
reactant, positions in Å
C -0.52 0.90 -2.45
N -0.55 -0.16 -1.76
C 0.50 -0.36 -0.79
O 1.38 0.76 -0.57
N 0.67 1.12 0.69
C 0.02 -0.25 0.67
C 0.79 -1.15 1.61
N -1.37 -0.35 0.90
H 0.25 1.66 -2.34
H -1.31 1.05 -3.18
H 1.05 -1.26 -1.06
H -0.04 1.78 0.36
H 0.59 -0.87 2.64
H 0.49 -2.19 1.46
H 1.86 -1.05 1.43
H -1.63 -0.12 1.85
H -1.93 0.18 0.24

17
transition state, 2.31 eV above the reactant
C -0.59 0.98 -2.10
N -0.31 -0.27 -1.87
C 0.32 -0.80 -0.91
O 1.68 0.94 -0.39
N 0.56 1.07 0.40
C 0.02 -0.25 0.53
C 0.84 -1.05 1.52
N -1.38 -0.34 0.83
H 0.23 1.68 -2.00
H -1.51 1.23 -2.63
H 0.91 -1.69 -1.06
H -0.12 1.76 0.02
H 0.63 -0.70 2.54
H 0.57 -2.11 1.45
H 1.89 -0.91 1.31
H -1.56 -0.10 1.80
H -1.93 0.27 0.24

17
product, -0.11 eV relative to the reactant
C 0.13 1.00 -1.66
N -0.01 -0.38 -2.05
C -0.12 -1.10 -1.01
O 1.35 1.58 0.30
N 0.18 1.06 -0.15
C -0.14 -0.39 0.32
C 0.92 -0.86 1.28
N -1.44 -0.51 0.90
H 1.08 1.41 -1.99
H -0.70 1.59 -2.04
H -0.22 -2.18 -1.07
H -0.60 1.63 0.19
H 0.85 -0.31 2.22
H 0.76 -1.92 1.48
H 1.91 -0.69 0.87
H -1.51 -0.05 1.80
H -2.19 -0.20 0.29

Changing bonds at start, saddle and product (Å; atoms numbered as listed): C3–O4 1.44, 2.27, 3.32; C1–N5 3.36, 2.75, 1.51